Calculated reactions, lowest barriers found (gas phase, no zero-point energy; reactants and products apart; closed-shell steps only)

From C[C@H]1NCC(C)(C)[C@]1(N)O
1. CC1NCC(C)(C)C1=N.O; barrier 51.4 ± 0.7 kcal/mol   ΔE 9.0 ± 0.7 kcal/mol  (loss of water)
2. CCNCC(C)(C)C(=N)O; barrier 91.2 ± 0.7 kcal/mol   ΔE 4.1 ± 0.7 kcal/mol
3. C=N[C@H](C)[C@@](N)(O)C(C)C; barrier 111.9 ± 0.7 kcal/mol   ΔE 12.0 ± 0.7 kcal/mol
4. CC1(C)CNCCC1(N)O; barrier 117.5 ± 0.7 kcal/mol   ΔE -3.3 ± 0.7 kcal/mol
5. C[C@H]1N[C@@H](C)[C@@H](C)[C@]1(N)O; barrier 121.6 ± 0.7 kcal/mol   ΔE -1.9 ± 0.7 kcal/mol

From CCSC(N)=S.COC(C)N=S
1. CCN(SSC(N)=S)C(C)OC; barrier 33.7 ± 2.2 kcal/mol   ΔE -41.9 ± 2.2 kcal/mol
2. CCSC(=S)NSNC(C)OC; barrier 36.8 ± 2.2 kcal/mol   ΔE -31.2 ± 2.2 kcal/mol  (addition)
3. CC[SH+]C(=N)SS[N-]C(C)OC; barrier 45.1 ± 2.2 kcal/mol   ΔE 31.4 ± 2.2 kcal/mol  (addition)

From O=[O+][O-].[O+]#CC=C1C=CC(=[N+]([O-])[O-])C=C1
1. [O+]#C/C=C1/C=CC(=[N+]([O-])[O-])[C@H]2OOO[C@@H]12; barrier 12.8 ± 1.1 kcal/mol   ΔE -23.1 ± 1.1 kcal/mol  ([3+2] cycloaddition)
2. [O+]#C/C=C1\C=CC(=[N+]([O-])[O-])[C@H]2OOO[C@@H]12; barrier 15.5 ± 1.1 kcal/mol   ΔE -21.5 ± 1.1 kcal/mol  ([3+2] cycloaddition)

From CS/C=C/CO.O[C@H]1C[C@]1(O)S
1. CS[C@H](CCO)S[C@@]1(O)C[C@@H]1O; barrier 44.0 ± 2.2 kcal/mol   ΔE -23.6 ± 0.8 kcal/mol  (addition)
2. CSC[C@H](CO)O[C@H]1C[C@]1(O)S; barrier 54.2 ± 0.8 kcal/mol   ΔE -16.5 ± 0.8 kcal/mol  (addition)

From O=C=NS/N=C/S
1. O=C=NSNC=S; barrier 29.0 ± 0.5 kcal/mol   ΔE -9.4 ± 0.5 kcal/mol  ([1,3] hydrogen shift)

From N#CC1=C(Br)NC1=O
1. N#CC(=C=O)C(=N)Br; barrier 7.5 ± 0.6 kcal/mol   ΔE -10.8 ± 0.6 kcal/mol  (ring opening)
2. N#CC#CBr.N=C=O; barrier 54.6 ± 0.6 kcal/mol   ΔE 14.1 ± 0.6 kcal/mol  (retro-[2+2] cycloaddition)
3. N#C[C@]12C(=O)N1[C@H]2Br; barrier 87.8 ± 2.1 kcal/mol   ΔE 30.1 ± 0.6 kcal/mol

From C=C(N)[C@]1(O)C[Si@@H]1C
1. C=C(N)C(=O)[SiH](C)C; barrier 45.6 ± 2.1 kcal/mol   ΔE -31.4 ± 0.6 kcal/mol
2. C=C1NC1(O)[SiH](C)C; barrier 51.0 ± 0.6 kcal/mol   ΔE 3.0 ± 0.6 kcal/mol

From N=NCCC(O)NO
1. N=[NH+]CCC([O-])NO; barrier 44.9 ± 0.6 kcal/mol   ΔE 44.4 ± 0.6 kcal/mol  ([1,5] hydrogen shift)
2. N=NCCC=O.NO; barrier 47.5 ± 0.6 kcal/mol   ΔE 17.7 ± 0.6 kcal/mol
3. N=NCCC(=N)O.O; barrier 69.0 ± 0.6 kcal/mol   ΔE -35.0 ± 0.6 kcal/mol  (loss of water)
4. N=NCCC(N)(O)O; barrier 70.0 ± 0.6 kcal/mol   ΔE -44.8 ± 0.6 kcal/mol